Easiest reactions found, calculated (electronic energies, gas phase; reactants and products apart; closed-shell steps only)

**C=C1C=CC(=[O+]C(F)(F)F)C=C1**
* CC1=C=C/C(=[O+]\C(F)(F)F)C=C1, barrier 77.2 ± 0.8 kcal/mol, ΔE = 52.5 ± 0.8 kcal/mol

* * *

**C/C=C/C(Cl)CCO**
* C/C=C/C=C/CO.Cl, barrier 47.2 ± 0.6 kcal/mol, ΔE = 14.7 ± 0.6 kcal/mol
* C=C/C=C/CCO.Cl, barrier 51.4 ± 0.6 kcal/mol, ΔE = 15.8 ± 0.6 kcal/mol
* CC[C@H]1OCC[C@@H]1Cl, barrier 58.9 ± 0.6 kcal/mol, ΔE = -10.2 ± 0.6 kcal/mol
* CC[C@H]1OCC[C@H]1Cl, barrier 59.7 ± 0.6 kcal/mol, ΔE = -10.0 ± 0.6 kcal/mol
* CC=C=CCCO.Cl, barrier 64.4 ± 2.1 kcal/mol, ΔE = 29.4 ± 0.6 kcal/mol
* C[C@H]1C[C@@H](Cl)CCO1, barrier 65.1 ± 0.6 kcal/mol, ΔE = -16.2 ± 0.6 kcal/mol
* C=CC(Cl)/C=C/C.O, barrier 70.6 ± 0.6 kcal/mol, ΔE = 13.0 ± 0.6 kcal/mol
* C/C=C/C(C)Cl.C=O, barrier 95.6 ± 0.6 kcal/mol, ΔE = 18.0 ± 0.6 kcal/mol

* * *

**C=CN(CCCOC)NC**
* C/C=N/CCCOC.C=N, barrier 47.4 ± 0.7 kcal/mol, ΔE = -7.6 ± 0.7 kcal/mol
* C=[C-]N(CCCOC)[NH2+]C, barrier 64.4 ± 0.7 kcal/mol, ΔE = 63.3 ± 0.7 kcal/mol
* COCCCN1CCCN1, barrier 112.1 ± 0.8 kcal/mol, ΔE = -13.5 ± 0.7 kcal/mol

* * *

**C=[N+]=[N-].OOCc1ccco1**
* OOCC1=C[C@H]2N=NC[C@H]2O1, barrier 20.2 ± 0.8 kcal/mol, ΔE = -23.1 ± 0.8 kcal/mol
* OOCC1=C[C@H]2CN=N[C@H]2O1, barrier 24.1 ± 0.8 kcal/mol, ΔE = -23.0 ± 0.8 kcal/mol

* * *

**CC(N)(CO)CCO**
* C=CC(C)(N)CO.O, barrier 73.6 ± 0.6 kcal/mol, ΔE = 13.0 ± 0.6 kcal/mol
* CC([NH3+])([CH-]O)CCO, barrier 75.4 ± 0.6 kcal/mol, ΔE = 67.7 ± 0.6 kcal/mol
* C=C(CO)CCO.N, barrier 81.3 ± 0.6 kcal/mol, ΔE = 17.4 ± 0.6 kcal/mol
* C.N=C(CO)CCO, barrier 89.1 ± 2.1 kcal/mol, ΔE = 14.4 ± 0.6 kcal/mol
* CC(=N)CO.CCO, barrier 97.1 ± 0.6 kcal/mol, ΔE = 15.9 ± 0.6 kcal/mol
* C=O.CC(N)CCO, barrier 104.1 ± 0.6 kcal/mol, ΔE = 22.8 ± 0.6 kcal/mol

* * *

**C=C(F)C=O.C=C1C=NC1C**
* C[C@H]1N=C[C@]12CCC(F)=CO2, barrier 24.6 ± 0.8 kcal/mol, ΔE = -29.4 ± 0.8 kcal/mol
* C[C@H]1N=C[C@]12COC=C(F)C2, barrier 30.0 ± 0.8 kcal/mol, ΔE = -27.0 ± 0.8 kcal/mol
* C=C1C(C)=N[C@H]1C[C@@H](F)C=O, barrier 32.9 ± 0.8 kcal/mol, ΔE = -30.0 ± 0.8 kcal/mol
* C=C(F)[C@H](O)[C@@H]1N=C(C)C1=C, barrier 37.0 ± 0.8 kcal/mol, ΔE = -21.7 ± 0.8 kcal/mol
* C[C@H]1C2=CN1C[C@](F)(C=O)C2, barrier 41.0 ± 0.8 kcal/mol, ΔE = 23.6 ± 0.8 kcal/mol
* C[C@H]1C2=CN1C[C@@](F)(C=O)C2, barrier 43.7 ± 0.8 kcal/mol, ΔE = 26.9 ± 0.8 kcal/mol
* C=C(F)[C@H]1OCC2=CN1[C@H]2C, barrier 50.8 ± 0.8 kcal/mol, ΔE = 44.3 ± 0.8 kcal/mol